Computed reactions, easiest found (electronic energies, gas phase; reactants and products apart; from a machine-learned potential)

Start: CCC(=O)F.Oc1ccccc1
- CCC(=O)Oc1ccccc1.F: ΔE -2.5 ± 0.8 kcal/mol, activation energy 29.9 ± 0.8 kcal/mol
- CCC(O)(F)Oc1ccccc1: ΔE -3.5 ± 0.8 kcal/mol, activation energy 39.8 ± 0.8 kcal/mol
- CC[C@]1(F)O[C@@H]2C=C[C@H]1C=C2O: ΔE 33.1 ± 0.9 kcal/mol, activation energy 53.1 ± 0.9 kcal/mol
- CC(C(=O)F)C1(O)C=CCC=C1: ΔE 13.3 ± 0.8 kcal/mol, activation energy 67.1 ± 0.9 kcal/mol
- C[C@H](C(=O)F)[C@H]1C=CCC(O)=C1: ΔE 9.8 ± 0.8 kcal/mol, activation energy 70.6 ± 0.9 kcal/mol

---

Start: C=P.O=C(F)CS
- CPO/C(F)=C\S: ΔE -13.0 ± 0.5 kcal/mol, activation energy 26.6 ± 0.5 kcal/mol
- CPO/C(F)=C/S: ΔE -12.4 ± 0.5 kcal/mol, activation energy 27.0 ± 0.5 kcal/mol
- O=C(CS)CPF: ΔE -35.6 ± 0.5 kcal/mol, activation energy 33.3 ± 0.5 kcal/mol
- O=C(F)CSCP: ΔE -24.9 ± 0.5 kcal/mol, activation energy 35.5 ± 0.5 kcal/mol
- FC1(CS)CPO1: ΔE -20.6 ± 0.5 kcal/mol, activation energy 37.6 ± 0.5 kcal/mol

---

Start: C=P.Nc1ccc(CC(=O)F)cc1
- CPC1C=C(CC(=O)F)C=CC1=N: ΔE -3.5 ± 0.9 kcal/mol, activation energy 24.3 ± 0.9 kcal/mol
- CPO/C(F)=C\c1ccc(N)cc1: ΔE -14.4 ± 0.9 kcal/mol, activation energy 25.3 ± 0.9 kcal/mol
- CPNc1ccc(CC(=O)F)cc1: ΔE -33.2 ± 0.9 kcal/mol, activation energy 31.1 ± 0.9 kcal/mol
- NC1=CC(CP)/C(=C/C(=O)F)C=C1: ΔE 3.3 ± 0.9 kcal/mol, activation energy 32.6 ± 0.9 kcal/mol

---

Start: C=P.CN(C)CC(=O)F
- CPO/C(F)=C\N(C)C: ΔE -10.7 ± 0.6 kcal/mol, activation energy 28.3 ± 0.6 kcal/mol
- CN(C)CC1(F)CPO1: ΔE -20.0 ± 0.6 kcal/mol, activation energy 37.6 ± 0.6 kcal/mol
- CN(C)CC(=O)PCF: ΔE -9.7 ± 0.6 kcal/mol, activation energy 45.2 ± 0.6 kcal/mol
- C=PF.CN(C)CC=O: ΔE -10.2 ± 0.6 kcal/mol, activation energy 45.8 ± 0.7 kcal/mol
- C=POC(F)CN(C)C: ΔE -16.8 ± 0.6 kcal/mol, activation energy 47.1 ± 0.6 kcal/mol

---

Start: C=P.O=C(F)Cc1ccc(C(F)(F)F)cc1
- CPO/C(F)=C/c1ccc(C(F)(F)F)cc1: ΔE -14.6 ± 1.1 kcal/mol, activation energy 28.3 ± 1.1 kcal/mol

---

Start: C=P.O=C(F)CC1CC1
- CPO/C(F)=C/C1CC1: ΔE -10.8 ± 0.6 kcal/mol, activation energy 28.8 ± 0.6 kcal/mol
- FC1(CC2CC2)CPO1: ΔE -18.5 ± 0.6 kcal/mol, activation energy 40.4 ± 0.6 kcal/mol
- C=PC(O)(F)CC1CC1: ΔE -2.9 ± 0.6 kcal/mol, activation energy 45.0 ± 0.6 kcal/mol
- C=POC(F)CC1CC1: ΔE -17.0 ± 0.6 kcal/mol, activation energy 46.5 ± 0.6 kcal/mol

---

Start: C=P.O=C(F)CCCO
- CPOCCCC(=O)F: ΔE -35.5 ± 0.6 kcal/mol, activation energy 27.8 ± 0.6 kcal/mol
- CPO/C(F)=C/CCO: ΔE -9.8 ± 0.6 kcal/mol, activation energy 31.5 ± 0.6 kcal/mol
- OCC/C=C(\F)OCP: ΔE 12.0 ± 0.6 kcal/mol, activation energy 41.8 ± 0.7 kcal/mol
- C=PF.O=CCCCO: ΔE -9.3 ± 0.6 kcal/mol, activation energy 48.0 ± 0.7 kcal/mol

---

Start: C=P.O=C(F)Cc1ccco1
- O=C(F)C[C@]12C=C[C@H](O1)PC2: ΔE -21.7 ± 0.8 kcal/mol, activation energy 10.1 ± 0.8 kcal/mol
- CPC1C=CO/C1=C/C(=O)F: ΔE -20.0 ± 0.8 kcal/mol, activation energy 18.5 ± 0.8 kcal/mol
- C=PC1CC=C(CC(=O)F)O1: ΔE -8.2 ± 0.8 kcal/mol, activation energy 35.0 ± 0.8 kcal/mol
- F/C(=C\c1ccco1)OCP: ΔE 7.5 ± 0.8 kcal/mol, activation energy 38.3 ± 0.8 kcal/mol
- C=PC1(CC(=O)F)CC=CO1: ΔE -6.5 ± 0.8 kcal/mol, activation energy 41.8 ± 0.8 kcal/mol

---

Start: C=P.CC(=O)NCC(=O)F
- C=C(NCC(=O)F)OPC: ΔE -7.6 ± 0.7 kcal/mol, activation energy 31.2 ± 0.7 kcal/mol
- CPO/C(C)=N\CC(=O)F: ΔE -19.0 ± 0.7 kcal/mol, activation energy 36.8 ± 0.7 kcal/mol

---

Start: C=P.O=CCC(=O)F
- CPO/C=C\C(=O)F: ΔE -30.4 ± 0.6 kcal/mol, activation energy 22.0 ± 0.6 kcal/mol
- CPO/C(F)=C\C=O: ΔE -17.6 ± 0.6 kcal/mol, activation energy 23.9 ± 0.6 kcal/mol
- C=COPCC(=O)F: ΔE -25.9 ± 0.6 kcal/mol, activation energy 31.4 ± 0.6 kcal/mol
- O=C(F)CC1CPO1: ΔE -28.6 ± 0.6 kcal/mol, activation energy 33.4 ± 0.6 kcal/mol
- C=C(F)OPCC=O: ΔE -11.8 ± 0.6 kcal/mol, activation energy 33.4 ± 0.6 kcal/mol
- O=CCC(=O)CPF: ΔE -35.3 ± 0.6 kcal/mol, activation energy 35.2 ± 0.6 kcal/mol
- O=C/C=C(\F)OCP: ΔE 2.5 ± 0.6 kcal/mol, activation energy 35.7 ± 0.6 kcal/mol
- C=PC(O)CC(=O)F: ΔE -16.9 ± 0.6 kcal/mol, activation energy 36.2 ± 0.6 kcal/mol
- O=C(F)CC(=O)CP: ΔE -31.3 ± 0.6 kcal/mol, activation energy 39.7 ± 0.6 kcal/mol

---

Start: C=P.CS(=O)(=O)CC(=O)F
- CPO/C(F)=C\S(C)(=O)=O: ΔE -14.7 ± 0.7 kcal/mol, activation energy 28.3 ± 0.7 kcal/mol
- CPOS(C)(=O)=CC(=O)F: ΔE -7.6 ± 0.7 kcal/mol, activation energy 31.7 ± 0.7 kcal/mol
- C=S(=O)(CC(=O)F)OPC: ΔE 11.6 ± 0.7 kcal/mol, activation energy 41.1 ± 0.8 kcal/mol
- CS(=O)(=O)/C=C(\F)OCP: ΔE 8.2 ± 0.7 kcal/mol, activation energy 42.6 ± 0.7 kcal/mol
- C=PC(O)(F)CS(C)(=O)=O: ΔE -6.4 ± 0.7 kcal/mol, activation energy 44.5 ± 0.7 kcal/mol
- C=PO[SH](C)(=O)CC(=O)F: ΔE 31.3 ± 0.7 kcal/mol, activation energy 54.4 ± 0.8 kcal/mol

---

Start: C=P.CC(=O)CCC(=O)F
- CPO/C(C)=C\CC(=O)F: ΔE -21.4 ± 0.7 kcal/mol, activation energy 24.4 ± 0.7 kcal/mol
- C=C(CCC(=O)F)OPC: ΔE -20.1 ± 0.7 kcal/mol, activation energy 25.8 ± 0.7 kcal/mol
- C[C@]12CC[C@](F)(OPC1)O2: ΔE -36.9 ± 0.7 kcal/mol, activation energy 31.0 ± 0.7 kcal/mol
- C/C(=C/CC(=O)F)OCP: ΔE 0.1 ± 0.7 kcal/mol, activation energy 35.8 ± 0.7 kcal/mol
- C=PC(C)(O)CCC(=O)F: ΔE -9.1 ± 0.7 kcal/mol, activation energy 39.6 ± 0.7 kcal/mol
- CC(=O)C/C=C(/F)OCP: ΔE 12.1 ± 0.7 kcal/mol, activation energy 41.3 ± 0.7 kcal/mol